Loss of isocyanic acid: 12 computed examples (electronic energies, gas phase; products apart; closed-shell steps only; ±3 kJ/mol)

reaction energy in kJ/mol
C[C@@](O)(OC#N)[C@@H](O)Cl>>CC(=O)C(O)Cl.N=C=O  -65
CC(C)(O)OC(=N)O>>CC(C)(O)O.N=C=O  11
C[C@@](O)(OC#N)[C@@H](O)Cl>>C/C(O)=C(\O)Cl.N=C=O  -11
CCO/C=C/C(N)=O>>C=COCC.N=C=O  82
CC(=C=C=O)OC#N>>C=C=C=C=O.N=C=O  9
N#CCCO/C=C/C(N)=O>>C=COCCC#N.N=C=O  79
C/C(=C/Cl)C(=N)O>>C/C=C/Cl.N=C=O  18
NC(=O)/C=C/OCC=O>>C=COCC=O.N=C=O  78
CC(/C=C/C(=N)O)CO>>C=CC(C)CO.N=C=O  33
CCO/C=C\C(N)=O>>C=COCC.N=C=O  76
C[C@@](C=S)(CN)[C@H](N)C(N)=O>>CC(C=S)(CN)CN.N=C=O  96
O=C=NC1COCC1=O>>N=C=O.O=C1C=COC1  20